Calculated reactions, lowest barriers found (gas phase, electronic energies; products apart; closed-shell steps only; from a machine-learned potential)

# CC(=O)COC(C)C

| product | reaction energy (kcal/mol) | barrier (kcal/mol) | kind |
|---|---|---|---|
| C=C(C)O.CC(C)=O | 8.0 ± 0.3 | 60.5 ± 0.3 | loss of acetone |
| C/C(O)=C\OC(C)C | 10.3 ± 0.3 | 68.5 ± 0.3 | [1,3] hydrogen shift |
| C=CC.CC(=O)CO | 15.7 ± 0.3 | 69.1 ± 0.3 | loss of propene |
| C=C(O)COC(C)C | 10.0 ± 0.3 | 69.4 ± 0.3 | [1,3] hydrogen shift |
| C[C@@H]1C[C@](C)(O)CO1 | -6.3 ± 0.3 | 80.2 ± 0.4 |  |
| C.CC(C)OC=C=O | 34.2 ± 0.3 | 89.4 ± 0.3 | loss of methane |
| CC(=O)C=O.CCC | 9.7 ± 0.3 | 89.8 ± 2.0 |  |
| CC(C)=O.CC(C)=O | -3.0 ± 0.3 | 103.9 ± 0.4 | loss of acetone |

# C[C@@H]1CC(=O)N(C)[C@H]1F

| product | reaction energy (kcal/mol) | barrier (kcal/mol) | kind |
|---|---|---|---|
| CC1=CN(C)C(=O)C1.F | 17.6 ± 0.6 | 50.8 ± 0.6 | loss of hydrogen fluoride |
| C[C@@H]1C=C(O)N(C)[C@H]1F | 28.9 ± 0.6 | 78.6 ± 0.6 | [1,3] hydrogen shift |
| C[C@@H]1[C@@H](F)CC(=O)N1C | 5.3 ± 0.6 | 89.4 ± 0.6 |  |
| C/N=C(\F)C(C)CC=O | 29.7 ± 0.6 | 92.9 ± 0.7 |  |
| CN1[C@@H](F)[C@H]2C[C@]1(O)C2 | 45.2 ± 0.6 | 104.0 ± 0.7 |  |
| C/N=C(\O)C/C(C)=C/F | 37.6 ± 0.6 | 104.6 ± 0.7 |  |
| C=NC(=O)CC(C)CF | 31.8 ± 0.6 | 104.6 ± 2.1 |  |

# CCCCC(C)C(C)=O

| product | reaction energy (kcal/mol) | barrier (kcal/mol) | kind |
|---|---|---|---|
| C/C=C(/C)O.C=CCC | 34.4 ± 0.4 | 62.6 ± 0.4 |  |
| C=C(O)C(C)CCCC | 12.0 ± 0.4 | 71.4 ± 0.4 | [1,3] hydrogen shift |
| C=CCCCC.C[C]O | 81.9 ± 0.4 | 87.1 ± 0.4 |  |
| C.CCCCC(C)=C=O | 26.8 ± 0.4 | 89.9 ± 0.4 | loss of methane |
| C=C=O.CCCCCC | 28.9 ± 0.4 | 94.0 ± 0.4 | loss of ketene |
| C=CC(C)C(C)=O.CC | 23.4 ± 0.4 | 96.2 ± 2.0 | loss of ethane |

# CC/C(C)=N\C(O)O

| product | reaction energy (kcal/mol) | barrier (kcal/mol) | kind |
|---|---|---|---|
| CCC(C)=N.O=CO | -0.6 ± 0.6 | 36.5 ± 0.6 | loss of formic acid |
| CC/C(C)=N\C=O.O | 5.9 ± 0.6 | 42.8 ± 0.6 | loss of water |
| C/C=C(C)\N=C\O.O | 10.6 ± 0.6 | 56.5 ± 0.6 | loss of water |
| CCC(C)(O)/N=C/O | -5.2 ± 0.6 | 57.6 ± 0.6 | [1,3] shift of a group |

# CC1(F)NN=C1O

| product | reaction energy (kcal/mol) | barrier (kcal/mol) | kind |
|---|---|---|---|
| C/C(F)=C(/O)N=N | -4.2 ± 0.5 | 34.7 ± 0.5 | ring opening |
| C/C(F)=C(\O)N=N | 7.3 ± 0.5 | 44.7 ± 0.5 | ring opening |
| CC1(F)NNC1=O | -12.6 ± 0.5 | 53.8 ± 0.5 | [1,3] hydrogen shift |
| CC1=NN=C1O.F | 28.9 ± 0.5 | 62.0 ± 0.5 | loss of hydrogen fluoride |
| C=C1NN=C1O.F | 17.7 ± 0.5 | 67.1 ± 0.5 | loss of hydrogen fluoride |
| CC(F)NN=C=O | -18.0 ± 0.5 | 79.0 ± 0.6 |  |

# C=C1N2[C@@H](NO)OC[C@]12Cl

| product | reaction energy (kcal/mol) | barrier (kcal/mol) | kind |
|---|---|---|---|
| C=C1N(/C=N/O)C1(Cl)CO | 2.9 ± 0.7 | 53.4 ± 0.7 |  |
| C=C1N(/C=N\O)C1(Cl)CO | 1.4 ± 0.7 | 55.2 ± 0.7 |  |
| C=C(Cl)C1=NC(NO)OC1 | -28.3 ± 0.7 | 57.2 ± 0.7 |  |
| C=C1N2C(=N)OCC12Cl.O | -29.5 ± 0.7 | 70.6 ± 0.7 | loss of water |
| CC1=C(Cl)COC(NO)=N1 | -40.6 ± 0.7 | 78.0 ± 2.1 |  |
| C=C1C2=COC(NO)N12.Cl | 48.8 ± 0.7 | 82.7 ± 0.7 | loss of hydrogen chloride |